Lowest calculated barriers found (gas phase, no zero-point energy)

# N#C[C@H]1[C@@H]2[C@@H](CC(=O)O)[C@H]12
→ N#C/C=C/C=C/CC(=O)O: ΔE -29.6 ± 0.7 kcal/mol, Ea = 53.2 ± 2.1 kcal/mol
→ N#CC1=CC(CC(=O)O)C1: ΔE -19.5 ± 0.7 kcal/mol, Ea = 64.9 ± 0.7 kcal/mol
→ N#C/C=C\C=C/CC(=O)O: ΔE -28.4 ± 0.7 kcal/mol, Ea = 69.5 ± 2.1 kcal/mol


# BrC1[C@@H]2C[C@@H]12
→ BrC1C=CC1: ΔE -15.2 ± 0.3 kcal/mol, Ea = 35.2 ± 0.4 kcal/mol
→ C=C/C=C/Br: ΔE -24.1 ± 0.3 kcal/mol, Ea = 43.3 ± 0.4 kcal/mol